Substituent effects on [R]CN=C=O with formaldehyde oxide ([3+2] cycloaddition), calculated (gas phase, electronic energies; relative to separate molecules; lowest routes found; ±0.02 eV)

R = cyanomethyl: C=[O+][O-].N#CCCN=C=O → N#CCC/N=C1/OCOO1

barrier, eV
C=[O+][O-].O=C=NCO → OC/N=C1/OCOO1: -0.02
C=[O+][O-].N#CCCN=C=O → N#CCC/N=C1/OCOO1: 0.03
C=[O+][O-].CN=C=O → C/N=C1/OCOO1: 0.10
C=[O+][O-].CS(=O)(=O)CN=C=O → CS(=O)(=O)C/N=C1/OCOO1: 0.05
C=[O+][O-].O=C=NCF → FC/N=C1/OCOO1: 0.10